Computed reactions, easiest found (electronic energies, gas phase; products apart)

reactant: C=C1C2CP1CN2NC
product: C/N=N/CP1CC=C1C
reaction energy: -26 ± 3 kJ/mol
barrier: 140 ± 3 kJ/mol

reactant: C=C1C2CP1CN2NC
product: C=CC1CP=CN1NC
reaction energy: -38 ± 3 kJ/mol
barrier: 280 ± 9 kJ/mol

reactant: C=C1C2CP1CN2NC
product: C=C1C2CP1CN2.C=N
reaction energy: 3 ± 3 kJ/mol
barrier: 289 ± 3 kJ/mol

reactant: C=C1C2CP1CN2NC
product: C=C1C(C)=PCN1NC
reaction energy: -65 ± 3 kJ/mol
barrier: 359 ± 3 kJ/mol

reactant: C=C1C2CP1CN2NC
product: CN1N2CP3C[C@@H]2[C@@]13C
reaction energy: 5 ± 3 kJ/mol
barrier: 373 ± 3 kJ/mol